Loss of formaldehyde, calculated (electronic energies, gas phase; closed-shell steps only; from a machine-learned potential)

(barrier; kJ/mol)
C#C/N=C(\SC)N(C)CO → C#CN/C(=N/C)SC.C=O: 113 ± 3
C=C(C=O)CCO → C=C(C)C=O.C=O: 203 ± 1
C#CC1(CO)CCC1 → C=C=C1CCC1.C=O: 204 ± 1
C#CC#CC(=C)OC → C#CC=C=C=C.C=O: 242 ± 1
CCCOCN(C)S → C=O.CCCN(C)S: 304 ± 2
C=CC(CCO)OC(C)=N → C=CC(C)OC(C)=N.C=O: 415 ± 3